[1,3] hydrogen shift, calculated (electronic energies, gas phase; closed-shell steps only; machine-learned potential, ±0.7 kcal/mol)

reaction energy, barrier in kcal/mol
BCC1NC1=C → [BH3-]CC1=[NH+]C1=C: 30, 33
C=C(O)/N=C(/N)C(C)C=O → CC(=O)/N=C(/N)C(C)C=O: -18, 52
O=C(O)[C@@H](C[N+](=O)[O-])[C@H]1CO1 → O=C(O)[C@@H](/C=[N+](\[O-])O)[C@H]1CO1: 13, 66
CC(=O)CC([SiH3])C(=O)O → CC(=O)CC([SiH3])=C(O)O: 18, 70
O=C(O)CCC([SiH3])C(=O)O → O=C(O)CCC([SiH3])=C(O)O: 23, 71
O=C(O)C(CCO)C(F)(F)F → OCCC(=C(O)O)C(F)(F)F: 19, 74
CC(=O)OC(CF)C(=O)O → C=C(O)OC(CF)C(=O)O: 28, 76
CC(CC#N)C(=O)O → CC(CC#N)=C(O)O: 25, 77
CC(C(=O)O)N(C)C → CC(=C(O)O)N(C)C: 20, 78
O=C(O)C1NO1 → OC(O)=C1NO1: 42, 79